[1,2] hydrogen shift, calculated (electronic energies, gas phase; closed-shell steps only)

barrier, reaction energy in kcal/mol
CC1[BH2-]C1=C=[N+]=N>>C[C@H]1B[C@H]1C#[N+][NH-]  31.0 ± 0.6  4.9 ± 0.5
O=NS>>O=[NH+][S-]  51.6 ± 0.3  1.6 ± 0.2
C=N[C@H](C)[C@H](C)N(C)C>>C=[NH+][C-](C)C(C)N(C)C  67.4 ± 0.6  24.9 ± 0.6
SN=C1CNC1>>[S-][NH+]=C1CNC1  49.5 ± 0.4  7.3 ± 0.4
O=C=C1CCC=N1>>O=C=C1CC[C]N1  78.6 ± 0.5  37.8 ± 0.5
FC1OC2=C1OC2>>F[C@H]1O[C@@H]2[CH-][O+]=C12  56.9 ± 0.5  0.4 ± 0.5
C=C1N=CCCC1(Cl)OC>>C=C1N[C]CCC1(Cl)OC  83.8 ± 0.7  37.6 ± 0.7
CC1=CBOC=C1C>>CC1=C(C)CB=[O+][CH-]1  89.6 ± 2.1  74.0 ± 2.1
CN/N=C\C#N>>CNN[C]C#N  82.1 ± 0.4  36.3 ± 0.4
C#C[C@H](OC)[C@](C)(NO)OC>>C#C[C@H](OC)[C@](C)([NH2+][O-])OC  47.5 ± 0.8  18.1 ± 0.8
CCC1C=CC(=O)N1>>CCC1=[NH+]C([O-])=CC1  47.2 ± 0.6  32.0 ± 0.6
ON1CN=CCC1=S>>[O-][NH+]1CN=CCC1=S  67.1 ± 0.6  37.4 ± 0.6